Calculated start, saddle point and product (gas phase, no zero-point energy; machine-learned potential, ±0.5 kcal/mol)

CC(C)C1([SiH2]Cl)CS1 → C=C(S[SiH2]Cl)C(C)C

19
reactant, positions in Å
C 1.6 -0.2 1.0
C 0.3 -0.8 0.4
C 0.6 -1.6 -0.9
C -0.7 0.2 0.2
Si -0.6 1.6 -1.2
Cl -1.0 0.8 -3.0
C -1.5 0.7 1.4
S -2.5 -0.3 0.2
H 2.1 0.5 0.2
H 2.3 -1.0 1.2
H 1.4 0.4 1.9
H -0.1 -1.5 1.1
H 1.1 -1.0 -1.6
H 1.3 -2.4 -0.7
H -0.3 -2.0 -1.3
H -1.6 2.6 -0.8
H 0.8 2.1 -1.2
H -1.3 0.1 2.3
H -1.8 1.7 1.5

19
transition state, 42.6 kcal/mol above the reactant
C 1.6 0.1 1.2
C 0.5 -0.7 0.6
C 1.0 -1.6 -0.6
C -0.6 0.2 0.3
Si -1.1 1.1 -1.6
Cl -2.2 1.4 -3.4
C -1.5 0.7 1.3
S -2.2 -0.4 -0.6
H 2.1 0.8 0.5
H 2.4 -0.6 1.6
H 1.3 0.6 2.1
H 0.1 -1.4 1.4
H 1.5 -0.9 -1.3
H 1.7 -2.3 -0.2
H 0.2 -2.1 -1.0
H -1.3 2.5 -1.0
H 0.2 0.7 -2.1
H -1.4 0.2 2.3
H -2.2 1.5 1.1

19
product, -9.9 kcal/mol relative to the reactant
C 1.2 -0.7 1.9
C 0.4 -1.0 0.7
C 1.2 -1.2 -0.6
C -0.7 0.1 0.5
Si -1.6 1.2 -2.1
Cl -2.6 0.8 -3.8
C -0.7 1.3 1.1
S -2.0 -0.4 -0.7
H 1.8 0.2 1.8
H 1.9 -1.6 2.0
H 0.6 -0.6 2.8
H -0.2 -1.9 0.8
H 1.8 -0.3 -0.7
H 1.9 -2.0 -0.4
H 0.6 -1.3 -1.5
H -2.0 2.5 -1.6
H -0.1 1.2 -2.4
H 0.1 1.6 1.8
H -1.5 2.0 0.9

Bond lengths, start to saddle to product (Å; atoms in order): C4–Si5 1.86, 2.14, 2.89; C7–S8 1.81, 2.25, 2.72; Si5–S8 2.98, 2.14, 2.11


SC/N=C1/NC1Br → C=NC(=N)C(S)Br

12
reactant, positions in Å
S 1.2 0.4 1.8
C 1.1 1.3 0.2
N 0.1 1.0 -0.8
C -0.6 -0.0 -0.6
N -1.6 -0.7 -1.3
C -0.9 -1.3 -0.1
Br 0.3 -2.7 -0.5
H 0.2 1.1 2.4
H 2.1 1.1 -0.3
H 1.1 2.4 0.4
H -1.5 -1.1 -2.2
H -1.5 -1.6 0.7

12
transition state, 28.3 kcal/mol above the reactant
S 0.9 0.2 1.7
C 1.2 1.1 0.0
N 0.0 1.0 -0.8
C -0.7 0.0 -0.6
N -1.8 -0.5 -1.2
C -0.5 -1.1 0.2
Br 0.7 -2.4 -0.3
H -0.1 1.0 2.1
H 2.0 0.5 -0.4
H 1.4 2.1 0.3
H -1.9 -0.4 -2.2
H -1.2 -1.5 0.9

12
product, -23.8 kcal/mol relative to the reactant
S 0.1 -0.4 2.5
C 1.2 1.1 -1.3
N 0.4 1.1 -0.3
C -0.5 0.0 -0.2
N -1.6 -0.1 -0.8
C -0.2 -1.1 0.8
Br 1.4 -2.0 0.3
H -1.1 0.1 2.6
H 1.2 0.3 -2.0
H 1.8 2.0 -1.4
H -1.8 0.7 -1.5
H -1.0 -1.8 0.8

Bond lengths, start to saddle to product (Å; atoms in order): S1–C2 1.82, 1.86, 4.20; N5–C6 1.48, 2.05, 2.37; S1–C6 3.34, 2.40, 1.81